Easiest reactions found, calculated (gas phase, electronic energies; ±0.7 kcal/mol)

reaction, reaction energy, barrier (kcal/mol)
C/N=C(/C)C(OC)=C(C)C -> C=N/C(C)=C(/OC)C(C)C | 4.6 | 41.9